Calculated reaction path (gas phase, no zero-point energy; ±2 kJ/mol)

C=C=C=C1[C@H](C)[C@H]1CCl → C=CC#CC(C)/C=C/Cl

Start (Å)
C 2.67 -1.61 2.62
C 1.80 -1.10 1.78
C 0.96 -0.60 0.96
C 0.10 -0.08 0.13
C -0.86 -0.24 -0.97
C -0.38 -0.58 -2.35
C -0.57 1.13 -0.37
C -1.60 1.77 0.50
Cl -2.87 2.56 -0.49
H 3.21 -0.98 3.32
H 2.88 -2.67 2.63
H -1.82 -0.66 -0.69
H 0.59 -0.11 -2.54
H -1.09 -0.22 -3.10
H -0.25 -1.65 -2.47
H 0.01 1.80 -0.98
H -1.17 2.55 1.12
H -2.10 1.04 1.13

Saddle point (Å), 181 kJ/mol above the start
C 1.73 0.21 3.03
C 1.17 0.01 1.84
C 1.05 -0.81 0.77
C 0.44 -1.05 -0.29
C -0.73 -0.76 -1.16
C -0.58 -1.03 -2.64
C -0.60 0.65 -0.73
C -0.94 1.19 0.53
Cl -1.02 2.96 0.59
H 1.51 1.10 3.59
H 2.41 -0.51 3.45
H -1.61 -1.25 -0.74
H 0.31 -0.53 -3.03
H -1.45 -0.65 -3.17
H -0.48 -2.09 -2.83
H 0.07 1.26 -1.34
H 0.03 0.91 1.30
H -1.79 0.75 1.04

Product (Å), -90 kJ/mol from the start
C 2.82 -1.04 2.56
C 1.92 -0.08 2.31
C 0.95 -0.15 1.28
C 0.10 -0.17 0.41
C -0.89 -0.19 -0.66
C -0.34 -0.90 -1.91
C -1.33 1.21 -0.99
C -2.59 1.61 -0.89
Cl -3.10 3.21 -1.29
H 3.54 -0.93 3.35
H 2.84 -1.95 1.97
H -1.77 -0.75 -0.31
H 0.52 -0.35 -2.30
H -1.10 -0.95 -2.68
H -0.01 -1.90 -1.66
H -0.56 1.90 -1.34
H 1.92 0.82 2.92
H -3.39 0.97 -0.55

Bond lengths, start to saddle to product (Å; atoms in order): C4–C7 1.48, 2.04, 2.43; C8–H17 1.09, 1.27, 5.95; C2–H17 4.75, 1.55, 1.08


O=C1COC(=O)C1CO → C=O.O=C1C=C(O)CO1 (loss of formaldehyde)

Start (Å)
O 1.08 -1.71 0.46
C 0.84 -0.53 0.36
C 1.42 0.56 1.24
O 0.63 1.73 0.98
C -0.29 1.51 0.00
O -1.09 2.34 -0.30
C -0.13 0.13 -0.59
C -1.43 -0.65 -0.75
O -1.20 -1.87 -1.42
H 1.35 0.30 2.29
H 2.46 0.76 0.98
H 0.34 0.23 -1.57
H -2.12 -0.07 -1.35
H -1.88 -0.81 0.23
H -0.56 -2.37 -0.91

Saddle point (Å), 149 kJ/mol above the start
O 1.11 -1.63 -0.07
C 0.84 -0.39 -0.00
C 1.15 0.46 1.20
O 0.54 1.72 0.94
C -0.10 1.70 -0.28
O -0.67 2.66 -0.70
C 0.05 0.36 -0.86
C -1.54 -0.92 -0.42
O -1.10 -2.06 -0.78
H 0.74 0.02 2.11
H 2.23 0.59 1.33
H -0.09 0.18 -1.92
H -2.20 -0.37 -1.09
H -1.64 -0.68 0.64
H 0.10 -2.08 -0.45

Product (Å), 61 kJ/mol from the start
O 0.71 -1.28 0.36
C 0.73 0.04 0.26
C 1.50 0.82 1.28
O 1.32 2.18 0.91
C 0.53 2.25 -0.22
O 0.24 3.30 -0.71
C 0.17 0.89 -0.62
C -2.30 -2.22 -0.82
O -1.23 -2.19 -1.38
H 1.11 0.66 2.29
H 2.56 0.57 1.26
H -0.44 0.67 -1.48
H -3.21 -2.51 -1.37
H -2.40 -1.96 0.24
H 0.14 -1.65 -0.33

Bond lengths, start to saddle to product (Å; atoms in order): C7–C8 1.53, 2.08, 3.97; O9–H15 0.96, 1.24, 1.80; O1–H15 2.23, 1.17, 0.98


C=C1N(C)CC1(C)Cl → C=C1CN(C)C1=C.Cl (loss of hydrogen chloride)

Start (Å)
C 1.54 1.01 0.82
C 0.34 0.54 0.50
N -0.46 -0.48 1.02
C 0.07 -1.64 1.69
C -1.28 -0.55 -0.20
C -0.61 0.76 -0.66
C -0.02 0.81 -2.05
Cl -1.68 2.18 -0.42
H 1.96 1.83 0.26
H 2.10 0.62 1.66
H -0.74 -2.29 2.00
H 0.61 -1.32 2.57
H 0.76 -2.20 1.04
H -2.36 -0.53 -0.03
H -1.02 -1.39 -0.86
H -0.81 0.80 -2.80
H 0.63 -0.05 -2.20
H 0.57 1.72 -2.17

Saddle point (Å), 235 kJ/mol above the start
C 1.59 1.07 0.72
C 0.46 0.42 0.38
N -0.38 -0.49 1.03
C 0.12 -1.48 1.96
C -1.01 -0.88 -0.26
C -0.22 0.24 -0.89
C -0.13 0.79 -2.18
Cl -2.20 2.17 -0.62
H 2.05 1.73 0.00
H 2.03 0.97 1.69
H -0.70 -2.09 2.31
H 0.56 -0.97 2.81
H 0.88 -2.12 1.50
H -2.09 -0.79 -0.30
H -0.66 -1.85 -0.64
H -1.00 1.57 -1.96
H -0.47 0.16 -2.99
H 0.77 1.36 -2.39

Product (Å), 73 kJ/mol from the start
C 1.79 0.92 0.66
C 0.67 0.32 0.25
N -0.27 -0.49 0.91
C 0.10 -1.40 1.96
C -0.86 -0.95 -0.37
C -0.02 0.13 -1.04
C 0.03 0.67 -2.25
Cl -2.84 2.37 -0.68
H 2.38 1.50 -0.03
H 2.13 0.84 1.69
H -0.78 -1.94 2.30
H 0.50 -0.84 2.80
H 0.86 -2.12 1.63
H -1.94 -0.87 -0.42
H -0.54 -1.96 -0.65
H -1.74 1.83 -1.07
H -0.62 0.34 -3.05
H 0.73 1.47 -2.47

Changing bonds at start, saddle and product (Å; atoms numbered as listed): C6–Cl8 1.79, 2.78, 3.61; C7–H16 1.09, 1.19, 2.42; Cl8–H16 2.89, 1.90, 1.28